Computed activation energies (electronic energies, gas phase; relative to separate molecules; closed-shell steps only; from a machine-learned potential)

CC(C)C(=O)OC(=O)N=N
* CC(C)C(=O)O[C]O.N#N, Ea = 28.7 ± 0.7 kcal/mol
* CC(C)=C=O.N=NC(=O)O, Ea = 37.7 ± 0.7 kcal/mol
* CC(C)C(=O)ONN=C=O, Ea = 42.7 ± 0.7 kcal/mol
* CC(C)C(=O)N=N.O=C=O, Ea = 77.9 ± 0.7 kcal/mol
* CC(C)=C(O)OC(=O)N=N, Ea = 80.4 ± 0.7 kcal/mol

C=[N+](C)[O-].CSCN=C=O
* CON(C)CSCN=C=O, Ea = 70.9 ± 0.7 kcal/mol
* C=[N+]([CH2-])OCN=C=O.CS, Ea = 73.8 ± 2.1 kcal/mol

CS/C=C\N=[N+]=[N-]
* CSC1C=N1.N#N, Ea = 31.3 ± 2.1 kcal/mol
* CSC1C=NN=N1, Ea = 34.9 ± 0.5 kcal/mol

CC(C)CN=C=O.CNC
* CC(C)C/N=C(/O)N(C)C, Ea = 31.8 ± 0.7 kcal/mol
* CC(C)CN(C)C.N=C=O, Ea = 63.0 ± 0.7 kcal/mol
* CC(C)CN([C]O)N(C)C, Ea = 67.6 ± 0.7 kcal/mol
* CC(C)CNN(C)C.[C-]#[O+], Ea = 82.8 ± 0.7 kcal/mol

C=C(C)C(/C=N\N)=C\C
* C=C(C)/C(=C/N=N)CC, Ea = 32.0 ± 0.6 kcal/mol

N.O=C=NCC(F)(F)F
* N/C(O)=N\CC(F)(F)F, Ea = 36.5 ± 0.6 kcal/mol
* F.NC(F)(F)CN=C=O, Ea = 71.4 ± 0.6 kcal/mol
* NN([C]O)CC(F)(F)F, Ea = 76.1 ± 0.6 kcal/mol

C=C([SiH3])C(C)(N)/C=C/C
* C=C1[SiH2][C@H](C)C[C@]1(C)N, Ea = 58.3 ± 2.1 kcal/mol
* C#C[SiH3].CC/C=C(\C)N, Ea = 61.6 ± 0.6 kcal/mol
* C#CC.C/C(N)=C(\C)[SiH3], Ea = 67.8 ± 0.6 kcal/mol
* C=C([SiH3])C(=C)/C=C/C.N, Ea = 74.7 ± 0.6 kcal/mol
* C/C=C/C(C)=N.C=C[SiH3], Ea = 74.9 ± 2.1 kcal/mol
* C=C/C=C(\C)C(=C)[SiH3].N, Ea = 83.3 ± 0.6 kcal/mol
* C=C([SiH3])C(C)=N.C=CC, Ea = 99.1 ± 0.6 kcal/mol

C=C(OC)/C(OC)=C(\C)OC
* COC1=C(OC)C(C)(OC)C1, Ea = 33.1 ± 0.4 kcal/mol
* C#C/C(OC)=C(\C)OC.CO, Ea = 82.2 ± 0.4 kcal/mol

CCOCC(N)(Cl)CC
* CCOCC(=N)CC.Cl, Ea = 21.3 ± 0.7 kcal/mol
* CCO/C=C(/N)CC.Cl, Ea = 76.1 ± 0.6 kcal/mol
* CCO[CH-]C([NH3+])(Cl)CC, Ea = 77.8 ± 0.6 kcal/mol
* CCO[C@H](N)[C@H](Cl)CC, Ea = 124.5 ± 0.6 kcal/mol

Cl.O=C=NCCF
* O=C(Cl)NCCF, Ea = 22.7 ± 0.5 kcal/mol
* O/C(Cl)=N/CCF, Ea = 29.1 ± 0.5 kcal/mol

CC(CF)C(O)(Cl)Cl
* CC(CF)C(=O)Cl.Cl, Ea = 33.8 ± 0.6 kcal/mol
* C/C(CF)=C(/O)Cl.Cl, Ea = 44.9 ± 0.6 kcal/mol
* C=C(C)C(O)(Cl)Cl.F, Ea = 64.4 ± 0.6 kcal/mol
* CCCF.O=C(Cl)Cl, Ea = 91.2 ± 0.6 kcal/mol
* CC(C)(F)C(O)(Cl)Cl, Ea = 91.4 ± 0.6 kcal/mol

CC(=O)CCN=C=O.NO
* CC(O)(CCN=C=O)ON, Ea = 35.5 ± 0.7 kcal/mol
* CC(=O)CC/N=C(/O)ON, Ea = 42.5 ± 0.7 kcal/mol